Computed reactions, easiest found (electronic energies, gas phase; relative to separate molecules; products apart, ions in contact; closed-shell steps only)

reactant: CSC(C)(CF)ON
product: C/[S+]=C(/C)CF.N[O-]
reaction energy: 213 ± 9 kJ/mol
barrier: 221 ± 9 kJ/mol

reactant: CSC(C)(CF)ON
product: C=C(CF)ON.CS
reaction energy: 101 ± 2 kJ/mol
barrier: 251 ± 2 kJ/mol

reactant: CSC(C)(CF)ON
product: C=C(CF)SC.NO
reaction energy: 86 ± 2 kJ/mol
barrier: 268 ± 2 kJ/mol

reactant: CSC(C)(CF)ON
product: CSCC(CF)ON
reaction energy: 12 ± 2 kJ/mol
barrier: 400 ± 2 kJ/mol

* * *

reactant: [SiH3]C12C=C(CC1)CC2
product: [SiH3][C@@H]1[C@@]23CC[C@@]12CC3
reaction energy: -57 ± 9 kJ/mol
barrier: 73 ± 9 kJ/mol

reactant: [SiH3]C12C=C(CC1)CC2
product: [SiH3]C1=CC2(CC1)CC2
reaction energy: -261 ± 9 kJ/mol
barrier: 100 ± 9 kJ/mol

reactant: [SiH3]C12C=C(CC1)CC2
product: C1C[C@@]23CC[C@@]12C[SiH2]3
reaction energy: -152 ± 9 kJ/mol
barrier: 173 ± 9 kJ/mol

reactant: [SiH3]C12C=C(CC1)CC2
product: [SiH3][C@]12CC[C@@]3(C[C@@H]13)C2
reaction energy: -44 ± 9 kJ/mol
barrier: 197 ± 9 kJ/mol

* * *

reactant: CN[C@H](F)[C@H](C)CO
product: C/N=C/C(C)CO.F
reaction energy: 62 ± 2 kJ/mol
barrier: 159 ± 2 kJ/mol

reactant: CN[C@H](F)[C@H](C)CO
product: CN/C=C(/C)CO.F
reaction energy: 78 ± 2 kJ/mol
barrier: 309 ± 2 kJ/mol

reactant: CN[C@H](F)[C@H](C)CO
product: C=C(C)C(F)NC.O
reaction energy: 52 ± 2 kJ/mol
barrier: 313 ± 2 kJ/mol

reactant: CN[C@H](F)[C@H](C)CO
product: C=O.CCC(F)NC
reaction energy: 84 ± 2 kJ/mol
barrier: 389 ± 2 kJ/mol

reactant: CN[C@H](F)[C@H](C)CO
product: CN[C@H](F)C[C@H](C)O
reaction energy: -1 ± 2 kJ/mol
barrier: 478 ± 2 kJ/mol

* * *

reactant: CS[C@H]1SB[C@@H]1C
product: CSBC(C)C=S
reaction energy: 5 ± 2 kJ/mol
barrier: 119 ± 2 kJ/mol

reactant: CS[C@H]1SB[C@@H]1C
product: CSC1[SH+][BH-]=C1C
reaction energy: 163 ± 2 kJ/mol
barrier: 230 ± 2 kJ/mol

* * *

reactant: CC(C)SC=O.N#CC1N=C1F
product: CC(C)SCOC1(F)N=C1C#N
reaction energy: -18 ± 4 kJ/mol
barrier: 181 ± 4 kJ/mol

reactant: CC(C)SC=O.N#CC1N=C1F
product: CC(C)SC(O)N1C(F)=C1C#N
reaction energy: 117 ± 4 kJ/mol
barrier: 184 ± 4 kJ/mol

reactant: CC(C)SC=O.N#CC1N=C1F
product: CC(C)SC(O)N=C=C1N=C1F
reaction energy: 141 ± 4 kJ/mol
barrier: 221 ± 4 kJ/mol

reactant: CC(C)SC=O.N#CC1N=C1F
product: CC(C)S[C@H](O)[C@]1(C#N)N=C1F
reaction energy: -31 ± 4 kJ/mol
barrier: 236 ± 4 kJ/mol

* * *

reactant: CS[SiH3].S=CCCl
product: C=CSSC.[SiH3]Cl
reaction energy: -89 ± 2 kJ/mol
barrier: 92 ± 2 kJ/mol

reactant: CS[SiH3].S=CCCl
product: CS[SiH2]SCCCl
reaction energy: -202 ± 2 kJ/mol
barrier: 96 ± 2 kJ/mol

reactant: CS[SiH3].S=CCCl
product: CSSC([SiH3])CCl
reaction energy: -66 ± 2 kJ/mol
barrier: 127 ± 2 kJ/mol

reactant: CS[SiH3].S=CCCl
product: C1CS1.CS[SiH2]Cl
reaction energy: -173 ± 2 kJ/mol
barrier: 127 ± 3 kJ/mol